Computed reactions, easiest found (electronic energies, gas phase; products apart; closed-shell steps only)

C[C@@]1(N2C[SiH2]2)C[C@](F)(Cl)C1

| product | reaction energy (kcal/mol) | barrier (kcal/mol) | kind |
|---|---|---|---|
| CC1([NH+]2C[SiH-]2)CC(F)(Cl)C1 | 9 ± 1 | 47 ± 1 | [1,2] hydrogen shift |
| C/C(CC(C)(F)Cl)=[N+]1/C[SiH-]1 | 0 ± 1 | 57 ± 1 |  |
| CC1(N2C[SiH2]2)C=C(F)C1.Cl | 24 ± 1 | 57 ± 1 | loss of hydrogen chloride |
| C1N[SiH2]1.CC1=CC(F)(Cl)C1 | 25 ± 1 | 67 ± 1 |  |
| CC1(N2C[SiH2]2)C=C(Cl)C1.F | 21 ± 1 | 67 ± 1 | loss of hydrogen fluoride |

CO[C@H]1O[C@H](O)S/C1=C\S

| product | reaction energy (kcal/mol) | barrier (kcal/mol) | kind |
|---|---|---|---|
| COC(OC=O)/C(S)=C/S | -3 ± 1 | 36 ± 1 |  |
| COC(O)/C(=C/S)SC=O | 0 ± 1 | 48 ± 1 |  |

NC[C@H]1C[C@@H]1CF

| product | reaction energy (kcal/mol) | barrier (kcal/mol) | kind |
|---|---|---|---|
| C=C1CC1CN.F | 24 ± 1 | 72 ± 1 | loss of hydrogen fluoride |
| C=CCC(F)CN | -7 ± 1 | 73 ± 1 |  |
| [NH3+]C[C-]1CC1CF | 70 ± 1 | 76 ± 1 | [1,3] hydrogen shift |
| C=CCC(N)CF | -6 ± 1 | 77 ± 2 |  |
| CC(/C=C/F)CN | -6 ± 1 | 80 ± 2 |  |

CC(C)C(C)(ON)SCNN

| product | reaction energy (kcal/mol) | barrier (kcal/mol) | kind |
|---|---|---|---|
| C=C(ON)C(C)C.NNCS | 20 ± 1 | 58 ± 1 |  |

OC1NC=CCO1

| product | reaction energy (kcal/mol) | barrier (kcal/mol) | kind |
|---|---|---|---|
| C=CC=N.O=CO | 7 ± 1 | 37 ± 1 | retro-[4+2] cycloaddition |
| N=CCCOC=O | -6 ± 1 | 40 ± 1 |  |
| N/C=C\COC=O | -8 ± 1 | 45 ± 1 |  |
| O=CN/C=C\CO | -7 ± 1 | 45 ± 1 |  |
| C1=CN=COC1.O | 12 ± 1 | 51 ± 1 | loss of water |
| O/C=N/C=C\CO | 6 ± 1 | 64 ± 1 |  |
| O/C=N\C=C/CO | 7 ± 1 | 64 ± 1 |  |
| OC1N=CC=CO1.[H][H] | 27 ± 1 | 72 ± 1 | loss of hydrogen |

CCOC(N)(CC)OCF

| product | reaction energy (kcal/mol) | barrier (kcal/mol) | kind |
|---|---|---|---|
| CCC(=N)OCF.CCO | 13 ± 1 | 51 ± 1 | loss of ethanol |
| CCOC(=O)CC.NCF | -8 ± 1 | 73 ± 1 |  |
| C/C=C(\OCC)OCF.N | 27 ± 1 | 77 ± 1 | loss of ammonia |
| CCC(N)=O.CCOCF | -4 ± 1 | 78 ± 1 |  |
| CC.CCOC(=N)OCF | 13 ± 1 | 98 ± 1 | loss of ethane |

C=CC(C)(Cl)C(C)(C)[SiH3]

| product | reaction energy (kcal/mol) | barrier (kcal/mol) | kind |
|---|---|---|---|
| C=CC(C)=C(C)C.[SiH3]Cl | -12 ± 1 | 35 ± 1 |  |
| C=CC(=C)C(C)(C)[SiH3].Cl | 18 ± 1 | 40 ± 1 | loss of hydrogen chloride |
| C/C=C(\C)Cl.C=C(C)[SiH3] | 19 ± 1 | 59 ± 1 |  |
| C[C@H]1[SiH2]C(C)(C)[C@@]1(C)Cl | -9 ± 1 | 63 ± 1 |  |
| C/C=C(/C)Cl.CC(C)=[SiH2] | 36 ± 1 | 65 ± 1 |  |

O=C1CC2CCP1C2

| product | reaction energy (kcal/mol) | barrier (kcal/mol) | kind |
|---|---|---|---|
| O=C1C[C@H]2CP[C@@H]1C2 | 1 ± 1 | 64 ± 1 |  |
| O=C[C@H]1[C@@H]2CCP1C2 | 19 ± 1 | 70 ± 1 |  |
| OC1=CC2CCP1C2 | 12 ± 1 | 74 ± 1 | [1,3] hydrogen shift |
| C=C(O)P1CC=CC1 | 23 ± 1 | 75 ± 1 |  |
| O=CCC1C=PCC1 | 20 ± 1 | 83 ± 1 |  |
| O[C@]12C[C@@H]3C[C@H]1P2C3 | 9 ± 1 | 85 ± 1 |  |
| O[C@]12C[C@@H]3CCP1[C@@H]32 | 32 ± 1 | 97 ± 2 |  |
| O[C@]12C[C@@H]3CP1C[C@@H]32 | 34 ± 1 | 102 ± 1 |  |

C=C(C)CC(N)(CN)/N=C/C

| product | reaction energy (kcal/mol) | barrier (kcal/mol) | kind |
|---|---|---|---|
| C=C1CN(CC)C(N)(CN)C1 | -1 ± 1 | 51 ± 1 |  |
| CC1=C[C@](N)(CN)N[C@H](C)C1 | -16 ± 1 | 59 ± 1 |  |

SC[C@H]1[C@H]2BN=C[C@@H]1C2

| product | reaction energy (kcal/mol) | barrier (kcal/mol) | kind |
|---|---|---|---|
| B1N[C@H]2SC[C@@H]3[C@H]2C[C@H]13 | -37 ± 1 | 30 ± 1 |  |
| B=N/C=C\C/C=C/CS | 0 ± 1 | 40 ± 1 |  |

CC(=C=C=O)[C@H]1C[C@@H]1O

| product | reaction energy (kcal/mol) | barrier (kcal/mol) | kind |
|---|---|---|---|
| CC1=CCC(O)C1=C=O | -37 ± 1 | 36 ± 1 | [1,3] shift of a group |
| C/C(C=C=O)=C/C=C/O | -25 ± 1 | 36 ± 1 |  |
| CC(=C=C=O)C/C=C/O | -7 ± 1 | 56 ± 2 |  |
| CC(=C=C=O)C(C)C=O | -15 ± 1 | 74 ± 1 |  |
| CC#CC=O.OC1C=C1 | 53 ± 1 | 75 ± 1 |  |

CCOC(OC)N(N)C[SiH3]

| product | reaction energy (kcal/mol) | barrier (kcal/mol) | kind |
|---|---|---|---|
| C=NC(OC)OCC.N[SiH3] | -17 ± 1 | 46 ± 1 |  |
| CCOC(OC)[NH+](N)C[SiH2-] | 46 ± 1 | 59 ± 1 | [1,3] hydrogen shift |
| CCOC(/N=C/[SiH3])OC.N | -5 ± 1 | 63 ± 1 | loss of ammonia |
| CCOC(OC)[NH+](N)[CH-][SiH3] | 49 ± 1 | 77 ± 1 | [1,2] hydrogen shift |
| CC.COC1O[SiH2]CN1N | -32 ± 1 | 77 ± 1 | loss of ethane |
| C.CCOC1O[SiH2]CN1N | -36 ± 1 | 78 ± 1 | loss of methane |
| CCO.COC[SiH2]CN=N | 15 ± 1 | 93 ± 1 | loss of ethanol |